Loss of hydrogen, calculated barrier and reaction energy (electronic energies, gas phase; products apart; closed-shell steps only)

barrier, reaction energy in kJ/mol
- CSC(S)PC[SiH3] → CSC1PC[SiH2]S1.[H][H]: 205 ± 2, -32 ± 2
- CC(Cl)(Cl)C(C)(N)NC[SiH3] → CC(Cl)(Cl)C1(C)NC[SiH2]N1.[H][H]: 208 ± 3, -1 ± 3
- CC/C(=C\O)PO → C/C=C(\C=O)PO.[H][H]: 263 ± 2, 117 ± 2
- C=C1C=C[C@@H]2C1=CC[C@@H]2O → C=C1C=CC2=C1C=CC2O.[H][H]: 277 ± 2, 145 ± 2
- CNC1C=C1N → CNC1=CC1=N.[H][H]: 297 ± 2, 98 ± 2
- CC1=C(C)CCC1 → C=C1CCC=C1C.[H][H]: 371 ± 1, 137 ± 1